Calculated reaction path (electronic energies, gas phase; from a machine-learned potential, ±0.5 kcal/mol)

CC(=O)CCCS → CC1(O)CCCS1

Start (Å)
C -0.429 0.754 0.402
C -0.025 1.161 -1.008
C -0.463 0.166 -2.074
C 0.583 -0.144 1.091
C 0.039 -1.072 2.141
O 1.766 -0.080 0.836
S 0.039 -1.552 -1.769
H -0.512 1.639 1.040
H -1.409 0.273 0.413
H 1.058 1.282 -1.035
H -0.466 2.128 -1.258
H -0.104 0.474 -3.054
H -1.551 0.117 -2.123
H -0.589 -1.818 1.653
H 0.851 -1.561 2.669
H -0.590 -0.522 2.841
H 1.342 -1.306 -1.592

Saddle point (Å), 37.3 kcal/mol above the start
C -0.479 0.799 0.362
C -0.127 1.271 -1.040
C -0.342 0.116 -2.011
C 0.411 -0.344 0.782
C -0.068 -1.249 1.872
O 1.692 -0.218 0.610
S 0.324 -1.415 -1.308
H -0.307 1.597 1.091
H -1.526 0.502 0.427
H 0.917 1.582 -1.056
H -0.738 2.127 -1.326
H 0.132 0.305 -2.972
H -1.404 -0.056 -2.185
H -1.123 -1.488 1.771
H 0.529 -2.156 1.891
H 0.086 -0.724 2.819
H 1.562 -0.712 -0.549

Product (Å), -6.4 kcal/mol from the start
C -0.453 0.803 0.369
C -0.221 1.307 -1.047
C -0.482 0.116 -1.963
C 0.365 -0.475 0.518
C -0.064 -1.342 1.683
O 1.737 -0.134 0.713
S 0.146 -1.350 -1.076
H -0.137 1.517 1.129
H -1.510 0.575 0.519
H 0.814 1.633 -1.146
H -0.867 2.146 -1.303
H 0.028 0.199 -2.920
H -1.547 -0.020 -2.143
H -1.123 -1.583 1.619
H 0.511 -2.266 1.697
H 0.130 -0.806 2.612
H 2.209 -0.381 -0.085

Changing bonds at start, saddle and product (Å; atoms numbered as listed): S7–H17 1.34, 1.61, 2.48; C4–S7 3.24, 2.35, 1.83; O6–H17 2.75, 1.27, 0.96